Dissociation, calculated barrier (electronic energies, gas phase)

(barrier; kcal/mol)
[OH2+]CS → C=[SH+].O: 1.7 ± 0.2
CP(C)C[OH2+] → O.[CH2+]P(C)C: 6.8 ± 0.4
C=C1CN(O)N1C(N)(Cl)CO → C=C1CN(O)N1C(=[NH2+])CO.[Cl-]: 18.6 ± 0.8
NCC(Cl)NN → NC/C=[NH+]/N.[Cl-]: 19.6 ± 0.4